Easiest reactions found, calculated (gas phase, no zero-point energy; relative to separate molecules; products apart, ions in contact; closed-shell steps only; machine-learned potential)

product, barrier, reaction energy (kcal/mol)

Start: CN/C(=N/C(C)=O)C(C)S
CNC1=N[C@@](C)(O)S[C@H]1C	30.8 ± 0.7	-1.4 ± 0.7
C.CN/C(N=C=O)=C(/C)S	72.4 ± 0.7	20.9 ± 0.7  (loss of methane)
CN[C@@H]1N=C(C)OC[C@H]1S	98.9 ± 0.7	13.4 ± 0.7

---

Start: Cl/C=C(\Br)P1CCO1
C=C.O=P/C(Br)=C/Cl	40.0 ± 0.6	14.9 ± 0.6  (retro-[2+2] cycloaddition)
Cl/C=C1/OCCP1Br	53.7 ± 0.6	-19.3 ± 0.6
O=CC/P=C(/Br)CCl	58.7 ± 0.6	5.0 ± 0.6
C=CO/P=C(/Br)CCl	61.3 ± 0.6	5.2 ± 0.6
C=O.C=P/C(Br)=C/Cl	66.0 ± 0.6	33.5 ± 0.6  (retro-[2+2] cycloaddition)

---

Start: C[C@@H](S)[C@@H](C)S
C[C@H]1S[C@@H]1C.S	66.8 ± 0.4	16.4 ± 0.4  (loss of hydrogen sulfide)
C/C=C(\C)S.S	69.2 ± 0.5	20.1 ± 0.4  (loss of hydrogen sulfide)
C=CC(C)S.S	72.3 ± 0.4	22.8 ± 0.4  (loss of hydrogen sulfide)
CC=S.CCS	77.6 ± 0.4	24.3 ± 0.4

---

Start: CC1=C(N=S)N1.CP1CSC1Cl
C=P12C[S+]1C2Cl.CC1N/C1=N/[S-]	21.8 ± 2.2	1.7 ± 2.2

---

Start: C=COC1(C)N=NCO1
CC1=NN(CC=O)CO1	32.1 ± 0.6	-11.7 ± 0.6  ([3,3] sigmatropic shift)
C[C@@H]1O[C@]2(C)OC=NN12	44.1 ± 0.6	-8.3 ± 0.7
C=C1N=NCO1.CC=O	45.4 ± 0.6	10.0 ± 0.6  (loss of acetaldehyde)
C=C=O.CC1=NNCO1	50.4 ± 0.7	6.4 ± 0.6  (loss of ketene)
C=CO.Cc1nnco1	53.5 ± 0.6	-8.9 ± 0.6

---

Start: NSN=C=C=NN1OS1
N#C/C(=N/SN)N1OS1	11.2 ± 2.1	-56.4 ± 0.6  ([1,3] shift of a group)
N#C/C(=N/N1OS1)SN	19.1 ± 0.6	-43.7 ± 0.6  ([1,3] shift of a group)

---

Start: CCC(CC)C(C)PN
C/C=P\N.CCCCC	82.8 ± 2.1	15.9 ± 0.6
C.CCC(/C=P\N)CC	87.1 ± 2.1	12.6 ± 0.6  (loss of methane)
C.CCC(/C=P/N)CC	87.1 ± 2.1	13.4 ± 0.6  (loss of methane)
CCC(CC)CC.N=P	90.7 ± 0.6	31.3 ± 0.6

---

Start: C=C(CCF)C(C)Br
C/C=C(\CBr)CCF	44.7 ± 2.1	-0.3 ± 0.6  ([1,3] shift of a group)
Br.C=CC(=C)CCF	47.4 ± 0.6	18.7 ± 0.6  (loss of hydrogen bromide)
C=CC(=C)C(C)Br.F	59.9 ± 0.6	9.8 ± 0.6  (loss of hydrogen fluoride)
CC(Br)C1(CF)CC1	78.5 ± 0.6	3.8 ± 0.6
Br.C=C=C(C)CCF	81.6 ± 0.7	31.2 ± 0.7  (loss of hydrogen bromide)

---

Start: CC=C(OCC)OCC
C=C.CCOC(=O)CC	38.4 ± 0.4	-10.6 ± 0.4  (loss of ethylene)
CCOC(=O)C(C)CC	67.8 ± 2.0	-36.6 ± 0.4  ([1,3] shift of a group)
C/C=C(/O)OCC.C=C	69.7 ± 0.4	18.7 ± 0.4  (loss of ethylene)

---

Start: CC1=C=C(C)/C(=C/CN)CN1
C.CC1=C=C=NC/C1=C\CN	96.7 ± 0.8	37.6 ± 0.8  (loss of methane)

---

Start: C=CCCSS.CC#CC(=O)F
C=C=C(CCCCSS)C(=O)F	29.9 ± 0.8	-28.0 ± 0.8  (addition)
C=C=C(C(=O)F)C(C)CCSS	32.2 ± 0.8	-30.4 ± 0.8  (addition)
CC1=C=C(F)OC(CCSS)C1	37.1 ± 0.9	6.9 ± 0.8  ([4+2] cycloaddition)

---

Start: NCC#C/C(F)=C\S
NCC=C=C(F)C=S	29.9 ± 0.6	1.1 ± 0.6  ([1,5] hydrogen shift)
NCC(F)=C=C=CS	71.3 ± 0.6	8.5 ± 0.6  ([1,3] shift of a group)
F.NCC#CC#CS	73.9 ± 0.6	21.9 ± 0.6  (loss of hydrogen fluoride)
FC(=C=C1CN1)CS	79.8 ± 0.6	24.0 ± 0.6
F.NC=C=C=C=CS	81.8 ± 0.6	23.1 ± 0.6  (loss of hydrogen fluoride)